Easiest calculated reactions found for COC(=O)OCc1ccco1, by partner (electronic energies, gas phase; reactants and products apart; ±0.8 kcal/mol)

barrier and reaction energy in kcal/mol
methylborane → CBOC(OC)OCc1ccco1   7   -33
hydrogen bromide → COC(O)(Br)OCc1ccco1   19   10
silane → COC(=O)OCC1([SiH3])C=CCO1   37   -6
acetic acid → COC(=O)OC[C@@H]1OC=C[C@H]1OC(C)=O   39   1
methanethiol → COC(O)(OCc1ccco1)SC   42   9
methyl vinyl ether → COC(=O)O/C=C1/OC=C[C@@H]1[C@@H](C)OC   45   -5
ethanol → CCOC(=O)OCc1ccco1.CO   51   0